[1,2] shift of a group, calculated barrier and reaction energy (gas phase, no zero-point energy; closed-shell steps only; from a machine-learned potential)

barrier, reaction energy in kcal/mol
NC(F)C#CN=S | N/C=C(\F)C#[N+][S-] | 31.1 ± 2.1 | -34.9 ± 2.1
NC(F)C#CN=S | N/C=C(/F)C#[N+][S-] | 35.1 ± 2.1 | -32.8 ± 2.1
CO[C@]1(F)P[C@H](C)CC1=O | COC1=[PH](F)C(C)CC1=O | 43.2 ± 0.7 | -7.6 ± 0.7
C[C@H]1COSS[C@H]1O | CC1COS(=S)C1O | 53.1 ± 2.1 | 5.6 ± 0.6
C[C@H]1CS[C@H](S)C[C@H]1C | CC1C[CH-][SH+]SCC1C | 70.2 ± 2.1 | 47.0 ± 0.7
CCN(C(N)NP)C(C)(C)Cl | CC[N+](C)([C-](C)Cl)C(N)NP | 105.3 ± 0.8 | 62.4 ± 0.8